Easiest reactions found, calculated (electronic energies, gas phase; reactants and products apart; closed-shell steps only)

product, barrier, reaction energy (kcal/mol)

**CCCC1=CCN1/C=C\Cl**
C=C/C(CCC)=N\C=C/Cl	41.2 ± 0.7	-15.0 ± 0.7  (ring opening)
CCC=C=CC/N=C/CCl	55.1 ± 0.7	0.4 ± 0.7
C=C.C=C1CCN1/C=C\Cl	65.3 ± 2.1	19.9 ± 0.7  (loss of ethylene)
CCC[C@]12C=CN1[C@H]2CCl	68.3 ± 0.7	17.2 ± 0.7

**C[C@H](/C=C(\O)[Si@@H](C)O)C(F)F**
C[C@H](CC(=O)[Si@@H](C)O)C(F)F	67.5 ± 0.8	-4.8 ± 0.8  ([1,3] hydrogen shift)
C.C[SiH](O)C(=O)/C=C/C(F)F	72.2 ± 0.8	20.0 ± 0.8  (loss of methane)
C/C=C/C(=O)[SiH](C)O.FCF	74.6 ± 0.8	22.7 ± 0.8

**CC1(C)CC[SiH2]C1(C)CN**
C=C(C)CC[SiH2]C(C)CN	96.8 ± 0.7	13.2 ± 0.7
CC(C)=CC[SiH2]C(C)CN	105.5 ± 0.7	10.7 ± 0.7
C=C(C)C(C)(CN)[SiH2]CC	108.2 ± 0.7	13.2 ± 0.7
CC1(CN)CC[SiH2]C1(C)C	113.4 ± 2.1	0.5 ± 0.7

**O=CC1(Br)C=CO1**
O=C/C=C(/Br)C=O	18.7 ± 0.5	-25.3 ± 0.5  (ring opening)
O=CC1=CC(Br)O1	52.3 ± 2.1	-1.9 ± 0.5  ([1,3] shift of a group)
Br[C@]12O[C@@H]3O[C@H]1[C@@H]32	66.3 ± 0.5	36.5 ± 0.5

**C/C=C/C(=N)S.CC(=N)[SiH3]**
CC/C=C(/S)N[SiH2]C(C)=N	26.0 ± 0.8	-38.7 ± 0.7  (addition)
C[C@H]1C=C(S)NN[C@@]1(C)[SiH3]	35.1 ± 0.7	-6.8 ± 0.7  ([4+2] cycloaddition)
C/C=C/C(=N)S[SiH3].CC=N	53.8 ± 0.7	-19.6 ± 0.7

**C=C(NC)/C(C)=N/C(O)(O)Br**
Br.C=C(NC)/C(C)=N/C(=O)O	9.3 ± 0.8	-7.3 ± 0.8  (loss of hydrogen bromide)
C=C(NC)/C(C)=N/C(=O)Br.O	42.1 ± 0.8	-0.3 ± 0.8  (loss of water)
C=C(/N=C(/O)Br)C(=C)NC.O	54.8 ± 0.8	16.9 ± 0.8  (loss of water)

**C=C1C[C@H]2C=C[C@@H]1[C@]2(Cl)N=O**
C=C1C=C[C@H]2ON=C(Cl)[C@H]2C1	28.4 ± 0.8	-28.3 ± 0.8  ([3,3] sigmatropic shift)
C=C1C[C@@H]2C=C[C@@](Cl)(N=O)[C@H]12	54.8 ± 0.8	8.9 ± 0.8  ([3,3] sigmatropic shift)

**COC(=O)C[OH+][B-](F)(F)F**
COC(=O)CF.OB(F)F	70.9 ± 0.8	28.4 ± 0.7
CO/C(O)=C\[OH+][B-](F)(F)F	76.3 ± 0.7	31.6 ± 0.7  ([1,3] hydrogen shift)
COCC(=O)O.FB(F)F	80.4 ± 0.7	15.6 ± 0.7